Calculated start, saddle point and product (gas phase, no zero-point energy; from a machine-learned potential, ±0.02 eV)

CC(C)OC#CNN → C=CC.NNC=C=O (loss of propene)

Reactant (Å):
C 1.662 -1.323 1.876
C 1.018 -0.707 0.659
C 1.088 -1.592 -0.563
O -0.373 -0.477 1.028
C -1.044 0.244 0.170
C -1.711 0.882 -0.606
N -2.491 1.668 -1.395
N -2.199 3.067 -1.404
H 2.712 -1.526 1.675
H 1.590 -0.658 2.734
H 1.169 -2.264 2.120
H 1.453 0.272 0.444
H 2.128 -1.733 -0.858
H 0.651 -2.566 -0.349
H 0.553 -1.140 -1.397
H -2.560 1.341 -2.344
H -1.203 3.197 -1.258
H -2.669 3.466 -0.602

Transition state (Å), 1.36 eV above it:
C 1.208 -1.605 1.943
C 1.333 -0.494 0.959
C 1.057 -0.665 -0.408
O -0.390 0.526 1.682
C -1.126 0.688 0.736
C -1.477 0.499 -0.478
N -2.157 1.004 -1.543
N -1.610 2.121 -2.245
H 2.147 -2.161 1.987
H 0.988 -1.229 2.938
H 0.421 -2.297 1.646
H 1.901 0.373 1.265
H 1.629 -0.060 -1.102
H 0.894 -1.687 -0.739
H -0.115 -0.175 -0.571
H -2.479 0.317 -2.202
H -0.597 2.053 -2.232
H -1.851 2.944 -1.706

Product (Å), at -0.51 eV:
C 1.427 -1.778 1.942
C 1.921 -0.862 0.870
C 1.781 -1.082 -0.437
O -0.934 0.684 1.773
C -1.099 0.672 0.625
C -1.314 0.660 -0.679
N -2.483 1.327 -1.155
N -2.231 2.453 -1.998
H 2.256 -2.144 2.549
H 0.742 -1.257 2.611
H 0.909 -2.635 1.515
H 2.432 0.037 1.197
H 2.170 -0.389 -1.169
H 1.282 -1.969 -0.805
H -0.577 0.186 -1.313
H -3.067 0.695 -1.679
H -1.377 2.308 -2.528
H -2.067 3.245 -1.390

Bond lengths, start to saddle to product (Å; atoms in order): C2–O4 1.46, 2.13, 3.37; C3–H15 1.09, 1.28, 2.82; C6–H15 3.14, 1.52, 1.08